Dissociation, calculated barrier and reaction energy (gas phase, electronic energies; products in contact)

(barrier, reaction energy; kcal/mol)
CP(OCCS)ON=S>>CP([O-])OCCS.N#[S+]  12.6 ± 2.1  -2.0 ± 2.1
C=CC(N)(CNC)SC>>C=CC(=[NH2+])CNC.C[S-]  48.4 ± 2.1  41.4 ± 0.7
CS[C@H](N=O)[C@H]1C[C@H]1N>>C[S-].N[C@@H]1C[C@@H]1C=[N+]=O  45.1 ± 2.1  40.3 ± 2.1
CNSC(NC)OC>>C/[NH+]=C/OC.CN[S-]  54.8 ± 2.1  51.2 ± 2.1